Computed reactions and their energies (electronic energies, gas phase; products apart; machine-learned potential, ±0.6 kcal/mol)

From C=NCC(C)CCN
- CC1CCNCNC1: ΔE = -8.7 kcal/mol
- C=CCCN.C=NC: ΔE = 24.9 kcal/mol
- C/C=C\CN.C=NC: ΔE = 24.9 kcal/mol
- CNC/C(C)=C/CN: ΔE = 4.6 kcal/mol
- C=CC(C)CN=C.N: ΔE = 13.9 kcal/mol
- C=N.C=NCC(C)C: ΔE = 20.3 kcal/mol